Calculated reactions (electronic energies, gas phase; products apart, ions in contact; closed-shell steps only)

CC(C)[C:1]1(F)N=[CH:2]1 → CC(C)[CH:1](F)[N+]#[C-:2] (rearrangement): broken C1–C2, C2–H3; formed C1–H3; energy change -66 ± 2 kJ/mol; Ea = 186 ± 2 kJ/mol

CC(C)[C:1]1([F:2])N=[CH:3]1 → CC(C)[C:1]1=N[CH:3]1[F:2] ([1,3] shift of a group): broken C1–F2; formed F2–C3; energy change -13 ± 2 kJ/mol; Ea = 198 ± 2 kJ/mol

CC(=O)[CH2:3][N:2]1C[CH2:1]1 → CC(=O)/[CH:3]=[N:2]/C[CH3:1] (rearrangement): broken C1–N2, C3–H4; formed C1–H4; energy change -85 ± 2 kJ/mol; Ea = 272 ± 9 kJ/mol

CC([CH2:1]N1CC1)=[O:2] → C/C(=[CH:1]\N1CC1)[OH:2] ([1,3] hydrogen shift): broken C1–H3; formed O2–H3; energy change 44 ± 2 kJ/mol; Ea = 281 ± 2 kJ/mol

C[C:4](=O)[CH2:3][N:1]1C[CH2:2]1 → C[C:4](=O)[CH2:2]C[N:1]=[CH2:3] (rearrangement): broken N1–C2, C3–C4; formed C2–C4; energy change -70 ± 2 kJ/mol; Ea = 283 ± 9 kJ/mol

C1CN1CC([CH3:1])=[O:2] → C1CN1CC(=[CH2:1])[OH:2] ([1,3] hydrogen shift): broken C1–H3; formed O2–H3; energy change 37 ± 2 kJ/mol; Ea = 288 ± 2 kJ/mol

C[C:2](CN1C[CH2:1]1)=[O:3] → C[C@@:2]1([OH:3])CN2C[C@@H:1]21 (rearrangement): broken C1–H4; formed C1–C2, O3–H4; energy change 55 ± 2 kJ/mol; Ea = 360 ± 2 kJ/mol

O=[C:2]([CH2:1]N1CC1)[CH3:3] → C1CN1[CH3:1].O=[C:2]=[CH2:3] (loss of ketene): broken C1–C2, C3–H4; formed C1–H4; energy change 118 ± 2 kJ/mol; Ea = 378 ± 2 kJ/mol

[CH2:1]1[N:2]([Cl:4])[CH2:3]1 → [CH2:1]=[N+:2]=[CH2:3].[Cl-:4] (loss of chloride): broken C1–C3, N2–Cl4; energy change 76 ± 1 kJ/mol; Ea = 193 ± 1 kJ/mol

C1CP([OH:1])[NH:2]C1 → C1CP([O-:1])[NH2+:2]C1 ([1,3] hydrogen shift): broken O1–H3; formed N2–H3; energy change 57 ± 2 kJ/mol; Ea = 125 ± 2 kJ/mol

C1C[P:2]([OH:1])[NH:3]C1 → C1C[P:2]=[N:3]C1.[OH2:1] (loss of water): broken O1–P2, N3–H4; formed O1–H4; energy change 159 ± 2 kJ/mol; Ea = 252 ± 2 kJ/mol

C1C[CH2:3][P:2]([OH:1])N1 → C(C[CH3:3])N[P:2]=[O:1] (rearrangement): broken O1–H4, P2–C3; formed C3–H4; energy change -12 ± 2 kJ/mol; Ea = 257 ± 2 kJ/mol

C1C[CH2:3][P:2]([OH:1])N1 → C1C[CH:3]=[P:2]N1.[OH2:1] (loss of water): broken O1–P2, C3–H4; formed O1–H4; energy change 151 ± 2 kJ/mol; Ea = 259 ± 2 kJ/mol

O[P:1]1[CH2:2]CC[NH:3]1 → O/[P:1]=[N:3]\CC[CH3:2] (rearrangement): broken P1–C2, N3–H4; formed C2–H4; energy change 56 ± 2 kJ/mol; Ea = 365 ± 2 kJ/mol

CO[C@H]1C[C@@H]1[C@@H:1]([CH3:2])[Cl:3] → CO[C@H]1C[C@@H]1[CH:1]=[CH2:2].[ClH:3] (loss of hydrogen chloride): broken C1–Cl3, C2–H4; formed Cl3–H4; energy change 92 ± 2 kJ/mol; Ea = 236 ± 2 kJ/mol

CO[C@H:1]1C[C@@H:2]1[C@@H:3](C)Cl → CO[CH2:1]C/[CH:2]=[C:3](\C)Cl (rearrangement): broken C1–C2, C3–H4; formed C1–H4; energy change -23 ± 2 kJ/mol; Ea = 282 ± 2 kJ/mol

CO[C@H:1]1[CH2:2][C@@H:3]1[C@@H](C)Cl → CO/[CH:1]=[C:3](\C(C)Cl)[CH3:2] (rearrangement): broken C1–C2, C3–H4; formed C2–H4; energy change -40 ± 2 kJ/mol; Ea = 314 ± 9 kJ/mol

C/[C:2](=N/[CH3:1])C([NH2:3])[O:4][Cl:5] → C[C@:2]1(N=[CH2:1])[C@@H]([NH2:3])[O:4]1.[ClH:5] (loss of hydrogen chloride): broken C1–H6, N3–H7, O4–Cl5; formed C2–O4, N3–H6, Cl5–H7; energy change -74 ± 2 kJ/mol; Ea = 199 ± 9 kJ/mol

C/C(=N/[CH3:1])[CH:2](N)[O:3]Cl → C/C(N=[CH2:1])=[CH:2]/N.Cl[OH:3] (fragmentation): broken C1–H4, C2–O3; formed O3–H4; energy change 84 ± 2 kJ/mol; Ea = 230 ± 3 kJ/mol

C/N=C(/C)[CH:1]([NH2:2])[O:3][Cl:4] → C/N=C(/C)[CH:1]([O:3][NH2:2])[Cl:4] (rearrangement): broken C1–N2, O3–Cl4; formed C1–Cl4, N2–O3; energy change -6 ± 2 kJ/mol; Ea = 240 ± 2 kJ/mol

C/[N:1]=C(\C(N)OCl)[CH3:2] → C[NH:1]C(C(N)OCl)=[CH2:2] ([1,3] hydrogen shift): broken C2–H3; formed N1–H3; energy change 18 ± 2 kJ/mol; Ea = 285 ± 2 kJ/mol

C#C/C(=C(\C)C(OC)=[CH2:2])[OH:1] → C#CC(/C(C)=C(/OC)[CH3:2])=[O:1] ([1,5] hydrogen shift): broken O1–H3; formed C2–H3; energy change -10 ± 2 kJ/mol; Ea = 118 ± 2 kJ/mol

C#C/[C:1](O)=[C:2](/C(=C)OC)[CH3:3] → C#C[C@@:1]1(O)[C@@H:2](C(=C)OC)[CH2:3]1 (rearrangement): broken C3–H4; formed C1–C3, C2–H4; energy change 73 ± 2 kJ/mol; Ea = 343 ± 9 kJ/mol

C=[C:2](/C(C)=C(\O)C#[CH:1])[O:3]C → C=[C:2]=C(C)C(O)=C=[CH:1][O:3]C ([1,5] shift of a group): broken C2–O3; formed C1–O3; energy change 71 ± 2 kJ/mol; Ea = 442 ± 2 kJ/mol

OB(O)[CH:2]1C[N:1]1[CH2:3][NH2:4] → OB(O)[CH:2](C[N:1]=[CH2:3])[NH2:4] (rearrangement): broken N1–C2, C3–N4; formed C2–N4; energy change -45 ± 2 kJ/mol; Ea = 218 ± 2 kJ/mol

N[CH2:3][N:1]1C[CH:2]1B(O)O → N/[CH:3]=[N:1]/C[CH2:2]B(O)O (rearrangement): broken N1–C2, C3–H4; formed C2–H4; energy change -110 ± 2 kJ/mol; Ea = 257 ± 9 kJ/mol

NCN1[CH2:1][CH:2]1B(O)[OH:3] → NC/[N+]([CH3:1])=[CH:2]/B(O)[O-:3] (rearrangement): broken C1–C2, O3–H4; formed C1–H4; energy change 60 ± 2 kJ/mol; Ea = 329 ± 2 kJ/mol

NCN1[CH2:1][CH:2]1[B:3](O)O → NCN1[CH:1]=[CH:2]1.O[BH:3]O (fragmentation): broken C1–H4, C2–B3; formed B3–H4; energy change 321 ± 2 kJ/mol; Ea = 452 ± 2 kJ/mol